Computed barriers and reaction energies (electronic energies, gas phase; products apart; closed-shell steps only; from a machine-learned potential)

CCC(C)(C)[CH:1]1[CH2:2][CH2:3][O:4]1 → CCC(C)(C)[CH:1]=[CH2:2].[CH2:3]=[O:4] (retro-[2+2] cycloaddition): broken C1-O4, C2-C3; Ea = 63.9 ± 0.4 kcal/mol, ΔE = 12.3 ± 0.4 kcal/mol

CCC(C)(C)[CH:1]1[CH2:2][CH2:3][O:4]1 → CCC(C)(C)[CH:1]=[O:4].[CH2:2]=[CH2:3] (retro-[2+2] cycloaddition): broken C1-C2, C3-O4; Ea = 63.9 ± 0.4 kcal/mol, ΔE = 6.0 ± 0.4 kcal/mol

CCC(C)(C)[CH:1]1[CH2:2]C[O:3]1 → CCC(C)(C)/[CH:1]=[CH:2]/C[OH:3] (rearrangement): broken C1-O3, C2-H4; formed O3-H4; Ea = 88.1 ± 0.4 kcal/mol, ΔE = -7.2 ± 0.4 kcal/mol

CP(C)[CH2:1][C:2](=O)[S:3]CC(C)(C)C → CC(C)(C)C[SH:3].CP(C)[CH:1]=[C:2]=O (fragmentation): broken C1-H4, C2-S3; formed S3-H4; Ea = 69.1 ± 0.8 kcal/mol, ΔE = 32.1 ± 0.8 kcal/mol

CP(C)CC(=O)S[CH2:1][C:2](C)(C)[CH3:3] → CP(C)CC(=O)S[CH3:1].C[C:2](C)=[CH2:3] (fragmentation): broken C1-C2, C3-H4; formed C1-H4; Ea = 90.4 ± 2.2 kcal/mol, ΔE = 24.6 ± 0.8 kcal/mol

CP(C)C[C:1](SCC(C)(C)[CH3:3])=[O:2] → CP(C)C[C:1]1([OH:2])SCC(C)(C)[CH2:3]1 (rearrangement): broken C3-H4; formed C1-C3, O2-H4; Ea = 91.8 ± 0.8 kcal/mol, ΔE = 3.2 ± 0.8 kcal/mol